Lowest calculated barriers found (gas phase, no zero-point energy; relative to separate molecules; products apart, ions in contact; closed-shell steps only)

{"reactant": "CS/C=C(N)/C(=C\\NN)OP", "reactions_ev": [{"product": "CS/C=C(\\N)[C@H]1OP[C@@H]1NN", "barrier": 2.28, "reaction_energy": -0.07, "error": 0.09}]}

* * *

{"reactant": "CSCC(N)N.O=CCl", "reactions_ev": [{"product": "CSC[C@H](N)N[C@H](O)Cl", "barrier": 1.45, "reaction_energy": -0.46, "error": 0.03, "type": "addition"}, {"product": "CCl.NC(N)CSC=O", "barrier": 2.9, "reaction_energy": -0.16, "error": 0.03}, {"product": "COC(Cl)SCC(N)N", "barrier": 2.9, "reaction_energy": 0.02, "error": 0.03}]}

* * *

{"reactant": "CC1O/C1=C(\\F)C#N", "reactions_ev": [{"product": "C=C/C(O)=C(/F)C#N", "barrier": 2.06, "reaction_energy": -1.18, "error": 0.03}]}

* * *

{"reactant": "NC1(S)SCCC=C1S", "reactions_ev": [{"product": "[NH3+]C1([S-])SCCC=C1S", "barrier": 1.22, "reaction_energy": 0.66, "error": 0.03, "type": "[1,3] hydrogen shift"}, {"product": "NC(=S)/C(S)=C\\CCS", "barrier": 1.67, "reaction_energy": 0.03, "error": 0.03}, {"product": "NC1=C(S)C=CCS1.S", "barrier": 1.68, "reaction_energy": 0.46, "error": 0.03, "type": "loss of hydrogen sulfide"}, {"product": "N=C(S)/C(S)=C\\CCS", "barrier": 2.08, "reaction_energy": 0.56, "error": 0.03}, {"product": "N[C@]12SCCC[C@@]1(S)S2", "barrier": 2.14, "reaction_energy": 0.03, "error": 0.03}, {"product": "[NH3+]C1(S)SCC=C[C-]1S", "barrier": 2.27, "reaction_energy": 2.1, "error": 0.03, "type": "[1,5] hydrogen shift"}, {"product": "NC1(S)SCCCC1=S", "barrier": 2.47, "reaction_energy": -0.03, "error": 0.03, "type": "[1,3] hydrogen shift"}, {"product": "N/C(S)=C(S)\\C=C/CS", "barrier": 3.04, "reaction_energy": 0.64, "error": 0.03}]}

* * *

{"reactant": "CC1CPC1=S.CC1NPCO1", "reactions_ev": [{"product": "C[C@H](C=S)CPN1PCO[C@H]1C", "barrier": 2.0, "reaction_energy": -0.89, "error": 0.04}]}

* * *

{"reactant": "COC[SH+]Cc1ccc(C#N)cc1", "reactions_ev": [{"product": "N#CC1C=CC2(C=C1)COC[SH+]C2", "barrier": 3.85, "reaction_energy": 0.69, "error": 0.04}, {"product": "C.N#Cc1ccc(C[SH+]C=O)cc1", "barrier": 3.94, "reaction_energy": 0.53, "error": 0.04, "type": "loss of methane"}, {"product": "C.N#Cc1ccc(C[S+]2CO2)cc1", "barrier": 5.06, "reaction_energy": 1.29, "error": 0.04, "type": "loss of methane"}]}

* * *

{"reactant": "COC(=O)C(=N)N", "reactions_ev": [{"product": "COC1(O)N=C1N", "barrier": 2.9, "reaction_energy": 2.04, "error": 0.02}, {"product": "COC1(O)NC1=N", "barrier": 2.94, "reaction_energy": 2.44, "error": 0.02}, {"product": "CO.N=C=N.[C-]#[O+]", "barrier": 3.02, "reaction_energy": 1.7, "error": 0.02}, {"product": "COC(=O)C#N.N", "barrier": 3.03, "reaction_energy": 0.87, "error": 0.02, "type": "loss of ammonia"}]}

* * *

{"reactant": "C=C[C@](O)(F)N[C@H](C)OC", "reactions_ev": [{"product": "C=CC(=O)NC(C)OC.F", "barrier": 1.34, "reaction_energy": -0.17, "error": 0.03, "type": "loss of hydrogen fluoride"}, {"product": "C=CC(=O)F.COC(C)N", "barrier": 1.73, "reaction_energy": 0.22, "error": 0.03}, {"product": "C=C/C(F)=N\\C(C)OC.O", "barrier": 2.79, "reaction_energy": 0.69, "error": 0.03, "type": "loss of water"}, {"product": "CO[C@@H](C)N1[C@@H](C)[C@]1(O)F", "barrier": 3.57, "reaction_energy": 0.72, "error": 0.03}]}